Calculated relative energies of isomers, kJ/mol (gas phase, no zero-point energy; best shapes found; machine-learned potential)

CN[C@@]1(C)COC[C@@H]1O < C=C(NC)C(O)COC < CN[C@@]1(C)O[C@@H]1COC
0, 43 ± 3, 98 ± 3

---

CNO[C@@H]1NN([SiH3])[C@H](N)[C@H]1C < CNOC(NN[SiH3])/C(C)=C/N < CNO[C@@H](NN[SiH3])[C@@H](C)C=N
0, 46 ± 3, 48 ± 3

---

CC1=C(C)C(C)SC1 < CC1=C(C)CSCC1 < CC/C(C)=C(/C)C=S < C=C(C)C1(C)CCS1 < C=C(C)C(=C)CCS ≈ C=C/C(C)=C(/C)CS < C=C(C)C(C)CC=S < CC1(C2(C)CS2)CC1
0, 14 ± 2, 69 ± 2, 82 ± 2, 86 ± 2, 86 ± 2, 93 ± 2, 101 ± 2

---

CO/C(C#N)=C(/N)CO < CO[C@@]1(C#N)OC[C@H]1N < COC(=C=N)C(N)C=O < COC(=C=N)OCC=N
0, 39 ± 3, 119 ± 3, 190 ± 3

---

CNC1=C2CON=C2CC1 < CNC1=CCC(N=O)=C1C < C/N=C1/CCC(N=O)=C1C < CNC1=C(C)C(N=O)=CC1 < CNC1C=CC(N=O)=C1C
0, 52 ± 3, 69 ± 9, 81 ± 3, 103 ± 3

---

C=CC(=O)OCC(=C)F < C=C=C1OCC(C)(F)O1 < C=C=C(F)OCC(C)=O < C=C=C(O)OCC(=C)F
0, 98 ± 3, 148 ± 3, 183 ± 3